Easiest reactions found, calculated (gas phase, no zero-point energy; relative to separate molecules; closed-shell steps only; ±0.9 kcal/mol)

C=C(CN)CS.C=CN1NN1OC
1. C=C(CS)CNC(C)N1NN1OC; Ea = 54.1 kcal/mol, energy change -23.6 kcal/mol